Reactions found by calculation (electronic energies, gas phase; products apart; from a machine-learned potential)

N#C/[CH:1]=C\[N:2]=[N+:3]=[N-] → N#C[CH:1]1C=[N:2]1.N#[N:3] (loss of nitrogen): broken N2-N3; formed C1-N2; reaction energy -97 ± 2 kJ/mol   activation energy 138 ± 9 kJ/mol

N#C/[CH:1]=C\N=[N+]=[N-:2] → N#C[CH:1]1C=NN=[N:2]1 (ring closure (ring of 5)): formed C1-N2; reaction energy +11 ± 2 kJ/mol   activation energy 154 ± 2 kJ/mol

[N-]=[N+:2]=[N:1]/C=C\C#[N:3] → C1=CC=[N:1][N:3]=1.N#[N:2] (loss of nitrogen): broken N1-N2; formed N1-N3; reaction energy +138 ± 2 kJ/mol   activation energy 292 ± 9 kJ/mol


CS(=O)/[CH:1]=C/[N:2]=[N+:3]=[N-] → CS(=O)[CH:1]1C=[N:2]1.N#[N:3] (loss of nitrogen): broken N2-N3; formed C1-N2; reaction energy -109 ± 2 kJ/mol   activation energy 131 ± 9 kJ/mol

CS(=O)/[CH:1]=C/N=[N+]=[N-:2] → CS(=O)[CH:1]1C=NN=[N:2]1 (ring closure (ring of 5)): formed C1-N2; reaction energy -19 ± 2 kJ/mol   activation energy 153 ± 2 kJ/mol

[N-]=[N+]=N/C=C/S([CH3:1])=[O:2] → [N-]=[N+]=N/C=C/[S+]([CH2-:1])[OH:2] ([1,3] hydrogen shift): broken C1-H3; formed O2-H3; reaction energy +130 ± 2 kJ/mol   activation energy 216 ± 2 kJ/mol

CS(/[CH:1]=C/N=[N+]=[N-])=[O:2] → C[S+](/[C-:1]=C/N=[N+]=[N-])[OH:2] ([1,3] hydrogen shift): broken C1-H3; formed O2-H3; reaction energy +177 ± 2 kJ/mol   activation energy 217 ± 2 kJ/mol

CS(=O)/[CH:1]=[CH:2]/N=[N+]=[N-:3] → CS(=O)[CH:1]1[CH:2]2N=N[N:3]12 (rearrangement): formed C1-N3, C2-N3; reaction energy +188 ± 2 kJ/mol   activation energy 327 ± 2 kJ/mol


[N-]=[N+:3]=[N:2]/C=[CH:1]/C(N)=O → N#[N:3].NC(=O)[CH:1]1C=[N:2]1 (loss of nitrogen): broken N2-N3; formed C1-N2; reaction energy -106 ± 2 kJ/mol   activation energy 135 ± 9 kJ/mol

NC(=O)/[CH:1]=C/N=[N+]=[N-:2] → NC(=O)[CH:1]1C=NN=[N:2]1 (ring closure (ring of 5)): formed C1-N2; reaction energy -18 ± 2 kJ/mol   activation energy 144 ± 2 kJ/mol

[N-]=[N+]=N/C=C/C([NH2:1])=[O:2] → [N-]=[N+]=N/C=C/C(=[NH:1])[OH:2] ([1,3] hydrogen shift): broken N1-H3; formed O2-H3; reaction energy +46 ± 2 kJ/mol   activation energy 200 ± 2 kJ/mol

NC(=O)/[CH:1]=[CH:2]/[N:3]=[N+]=[N-:4] → NC(=O)[C:1]#[CH:2].[N+](=[N-:3])=[NH:4] (fragmentation): broken C1-H5, C2-N3; formed N4-H5; reaction energy +166 ± 2 kJ/mol   activation energy 272 ± 2 kJ/mol

NC(=O)/C=[CH:1]/N=[N+]=[N-:2] → NC(=O)C=[C:1]=NN=[NH:2] ([1,4] hydrogen shift): broken C1-H3; formed N2-H3; reaction energy +111 ± 2 kJ/mol   activation energy 286 ± 2 kJ/mol


[N-]=[N+:3]=[N:2]/[CH:1]=C\C(N)=O → N#[N:3].NC(=O)C=[C:1]=[NH:2] (loss of nitrogen): broken C1-H4, N2-N3; formed N2-H4; reaction energy -189 ± 2 kJ/mol   activation energy 135 ± 2 kJ/mol

NC(=O)/[CH:1]=C\N=[N+]=[N-:2] → NC(=O)[CH:1]1C=NN=[N:2]1 (ring closure (ring of 5)): formed C1-N2; reaction energy -22 ± 2 kJ/mol   activation energy 148 ± 2 kJ/mol


CC(=O)N/[CH:1]=C/[N:2]=[N+:3]=[N-] → CC(=O)N[CH:1]1C=[N:2]1.N#[N:3] (loss of nitrogen): broken N2-N3; formed C1-N2; reaction energy -119 ± 3 kJ/mol   activation energy 122 ± 3 kJ/mol

CC(=O)N/[CH:1]=C/N=[N+]=[N-:2] → CC(=O)N[CH:1]1C=NN=[N:2]1 (ring closure (ring of 5)): formed C1-N2; reaction energy -16 ± 3 kJ/mol   activation energy 126 ± 3 kJ/mol

[N-]=[N+]=N/C=C/[NH:1][C:2](=O)[CH3:3] → [CH4:3].[N-]=[N+]=N/C=C/[N:1]=[C:2]=O (loss of methane): broken N1-H4, C2-C3; formed C3-H4; reaction energy +67 ± 3 kJ/mol   activation energy 357 ± 3 kJ/mol


CO/[CH:1]=C\[N:2]=[N+:3]=[N-] → CO[CH:1]1C=[N:2]1.N#[N:3] (loss of nitrogen): broken N2-N3; formed C1-N2; reaction energy -124 ± 2 kJ/mol   activation energy 128 ± 9 kJ/mol

CO/[CH:1]=C\N=[N+]=[N-:2] → CO[CH:1]1C=NN=[N:2]1 (ring closure (ring of 5)): formed C1-N2; reaction energy -14 ± 2 kJ/mol   activation energy 160 ± 2 kJ/mol